Isomers by computed energy, kcal/mol (gas phase, electronic energies; best shapes found)

| isomer | energy |
|---|---|
| CN/N=C(/N)C=O | 0 |
| CNNC(=N)C=O | 0 |
| C/N=N/C(N)=C\O | 7 ± 1 |
| CN1N=C(N)C1O | 11 ± 1 |
| C/[NH+]=N/C([NH-])=C/O | 29 ± 2 |

| isomer | energy |
|---|---|
| C[C@@H]1CO[C@@H]([C@@](C)(N)F)C1 | 0 |
| C=C(C)C[C@@H](O)[C@@](C)(N)F | 4 ± 1 |
| CC1(C)C[C@H]([C@@](C)(N)F)O1 | 9 ± 1 |

| isomer | energy |
|---|---|
| C=C=C1[SiH2]CCC1C | 0 |
| C/C=C/CCC#C[SiH3] | 17 ± 1 |
| C/C=C\CCC#C[SiH3] | 18 ± 1 |
| C=C1C[C@@H]2[C@H](C)[C@]12[SiH3] | 24 ± 1 |
| C=C=C([SiH3])C(C)C=C | 24 ± 1 |

| isomer | energy |
|---|---|
| CN[C@@]1(Cl)C[C@@H](C)COB1C | 0 |
| C/N=C(/CC(C)(C)Cl)B(C)O | 7 ± 1 |
| C=C(C)CC(Cl)(NC)B(C)O | 8 ± 1 |

| isomer | energy |
|---|---|
| C/C=C/C(C)=N/CC | 0 |
| C=C/C=C(/C)NCC | 4 ± 1 |
| CCN1C(C)=CC1C | 16 ± 1 |
| CC=C=C(C)NCC | 18 ± 1 |
| CC/C=C(\C)N1CC1 | 20 ± 1 |
| CC/N=C1\CC1CC | 23 ± 1 |

| isomer | energy |
|---|---|
| C/C(C=C=C=N)=C1/CB(O)N1 | 0 |
| CC1C#CC(=N)B(O)CC1=N | 12 ± 1 |
| CC(=C=C=C=N)C(=N)CBO | 28 ± 1 |

| isomer | energy |
|---|---|
| COC1CCOC(=S)O1 | 0 |
| CO/C=C\COC(=O)S | 1 ± 1 |
| CO[C@H](O)[C@H]1COC1=S | 10 ± 1 |
| CO[C@@H]1OC(=S)[C@@H]1CO | 12 ± 1 |
| CO[C@@H]1O[C@]2(S)OC[C@H]12 | 33 ± 1 |

| isomer | energy |
|---|---|
| C=CCNC=S | 0 |
| NC/C=C\C=S | 11 ± 1 |
| C/N=C/CC=S | 12 ± 1 |
| S=CCC1CN1 | 23 ± 1 |
| S/C=C/C1CN1 | 23 ± 1 |
| [CH2-]/[NH+]=C/CC=S | 44 ± 1 |
| [CH-]1CC2CN2[SH+]1 | 71 ± 1 |

| isomer | energy |
|---|---|
| CCC(C)(C=O)CON | 0 |
| CC(CCC=O)CON | 2 ± 1 |
| C[C@@]1(CON)CC[C@H]1O | 11 ± 1 |

| isomer | energy |
|---|---|
| CC1C=C(C=O)OCN1 | 0 |
| CC=C=C(C=O)OCN | 29 ± 1 |
| CC#C/C(=C\O)OCN | 36 ± 1 |
| C=CC1=C(OCN)C1O | 53 ± 1 |